Reactions found by calculation (gas phase, electronic energies; products apart; ±3 kJ/mol)

C[C:1]1(OO)[N:2]=[N:3][O:4][CH2:5][S:6]1>>C[C:1](OO)=[S:6].[N:2]#[N:3].[O:4]=[CH2:5]
broken C1-N2, N3-O4, C5-S6
activation energy 20 kJ/mol   ΔE -254 kJ/mol

C[C:1]1(OO)N=N[O:2][CH2:3][S:4]1>>C/[C:1](=N/N=[O:2])OO.[CH2:3]=[S:4]
broken C1-S4, O2-C3
activation energy 178 kJ/mol   ΔE 122 kJ/mol

C[C:1]1([O:2][OH:3])N=NOC[S:4]1>>C[C:1]1([OH:3])N=NOC[S:4][O:2]1
broken C1-S4, O2-O3; formed C1-O3, O2-S4
activation energy 186 kJ/mol   ΔE -198 kJ/mol